Computed reactions, easiest found (electronic energies, gas phase; relative to the pair in contact; products in contact; ±3 kJ/mol)

**CC(Br)C1CC1.C[O-]**
1. C=CC1CC1.CO.[Br-]; barrier 24 kJ/mol; ΔE = -136 kJ/mol  (loss of bromide)
2. CO.C[C-](Br)C1CC1; barrier 30 kJ/mol; ΔE = 28 kJ/mol  (hydrogen transfer between molecules)
3. COC(C)C1CC1.[Br-]; barrier 38 kJ/mol; ΔE = -189 kJ/mol  (substitution at carbon)
4. [CH2-][C@@H](COC)[C@H](C)Br; barrier 155 kJ/mol; ΔE = 93 kJ/mol
**C=C(C)CCBr.[C-]#N**
1. C=C(C)CCC#N.[Br-]; barrier 44 kJ/mol; ΔE = -181 kJ/mol  (substitution at carbon)
2. [Br-].[C-]#[N+]CCC(=C)C; barrier 56 kJ/mol; ΔE = -98 kJ/mol  (substitution at carbon)
3. C#N.C=CC(=C)C.[Br-]; barrier 69 kJ/mol; ΔE = -42 kJ/mol  (loss of bromide)
4. [CH2-]C(C)(C#N)CCBr; barrier 110 kJ/mol; ΔE = 86 kJ/mol  (addition)
5. C[C-](CC#N)CCBr; barrier 116 kJ/mol; ΔE = 95 kJ/mol  (addition)
6. C#N.C=C([CH2-])CCBr; barrier 126 kJ/mol; ΔE = 123 kJ/mol  (hydrogen transfer between molecules)
7. C=C(C[C-]=N)CCBr; barrier 207 kJ/mol; ΔE = 195 kJ/mol  (addition)
**C=C[O-].CC(Br)B(O)O**
1. CC(Br)B([O-])O.CC=O; barrier 20 kJ/mol; ΔE = -15 kJ/mol  (hydrogen transfer between molecules)
2. C=CO[B-](O)(O)C(C)Br; barrier 21 kJ/mol; ΔE = -75 kJ/mol  (addition)
3. C=COC(C)B(O)O.[Br-]; barrier 36 kJ/mol; ΔE = -122 kJ/mol  (substitution at carbon)
4. C=CB(O)O.C=CO.[Br-]; barrier 64 kJ/mol; ΔE = -73 kJ/mol  (loss of bromide)
5. C=CO.CC(Br)B([O-])O; barrier 256 kJ/mol; ΔE = -32 kJ/mol